Calculated relative energies of isomers, kJ/mol (electronic energies, gas phase; best shapes found; ±3 kJ/mol)

| isomer | energy |
|---|---|
| C=N[C@](C)(P)C[C@@H](C)F | 0 |
| CN[C@H](C(C)=P)[C@@H](C)F | 5 |
| C[C@@H](F)[C@@H]1N(C)[C@]1(C)P | 55 |

| isomer | energy |
|---|---|
| CC1(CO)N=C(F)CN1 | 0 |
| OCC1CNCC(F)=N1 | 20 |
| C=C(CO)/N=C(/F)CN | 67 |